Easiest reactions found, calculated (electronic energies, gas phase; relative to separate molecules; from a machine-learned potential, ±0.03 eV)

product, barrier, reaction energy (eV)

BrC1=NN1.ON1CC1Br
BrC1CN1OC1(Br)NN1	1.71	-1.38  (addition)